[1,2] hydrogen shift: 6 computed examples (electronic energies, gas phase; closed-shell steps only)

(reaction energy, barrier; kJ/mol)
CC(C)=NS → CC(C)=[NH+][S-]: +14 ± 2, 197 ± 1
N/C=C(/N)[O-] → N[C]C(N)[O-]: +176 ± 1, 221 ± 2
C/N=C(/C=O)C(C)=O → C=[NH+]/C(C=O)=C(/C)[O-]: -13 ± 2, 232 ± 2
C[Si](C)(C)C1CN1 → C[Si](C)(C)[C-]1C[NH2+]1: +206 ± 2, 270 ± 2
CC[SiH2]C1=COCC(=O)O1 → CC[SiH2]C1[C]OCC(=O)O1: +196 ± 3, 280 ± 3
N#Cc1ccc(C2CN2)cc1 → N#Cc1ccc(C2[CH-][NH2+]2)cc1: +216 ± 3, 283 ± 3